Calculated reactions, lowest barriers found (gas phase, no zero-point energy; machine-learned potential, ±0.5 kcal/mol)

product, barrier, reaction energy (kcal/mol)

Reactions of OCCC1C[Cl+]1
ClC1CC[OH+]C1	5	-21
[OH+]=CCCCCl	15	-20
CC(C=[OH+])CCl	20	-21